Calculated reaction energies (electronic energies, gas phase; products apart; closed-shell steps only; ±0.6 kcal/mol)

**O=C(O)Cn1ccnn1**
* [N-]=[N+]=C/C=N\CC(=O)O, energy change 26.0 kcal/mol
* [O-]/C(O)=C\n1ccn[nH+]1, energy change 24.2 kcal/mol
* O=C1CN2N=NCC2O1, energy change 17.1 kcal/mol
* O=C(O)Cn1nccn1, energy change -4.6 kcal/mol
* OC(O)=Cn1ccnn1, energy change 16.0 kcal/mol

**C/C(=C/C(C)CO)CBr**
* Br.C=C(C)/C=C(/C)CO, energy change 21.5 kcal/mol
* C/C=C/C(C)CBr.C=O, energy change 21.8 kcal/mol
* C/C=C\C(C)CBr.C=O, energy change 23.2 kcal/mol
* C[C@H]1CO[C@](C)(CBr)C1, energy change -11.3 kcal/mol
* C=C(C)/C=C(/C)CBr.O, energy change 10.4 kcal/mol
* C=O.CC/C=C(/C)CBr, energy change 21.1 kcal/mol